Isomers, calculated energies in kcal/mol (gas phase, no zero-point energy; best shapes found)

| isomer | energy |
|---|---|
| CC(=O)CC(Br)C(C)(C)C | 0.0 |
| CC(C)(C)C(Br)CCC=O | 5.6 ± 0.7 |
| CC(C)(C)C(Br)/C=C\CO | 19.2 ± 0.7 |
| CC(C)(C)[C@@H](Br)C[C@H]1CO1 | 28.4 ± 0.7 |
| CC(C)(C)[C@@H](Br)C[C@H]1[CH-][OH+]1 | 98.5 ± 0.7 |

| isomer | energy |
|---|---|
| CC(=N)C(C)CSCS | 0.0 |
| C[C@@H]1[C@@H](SCS)[C@@]1(C)N | 11.7 ± 0.6 |
| C[C-]1[C@@H](SCS)[C@@]1(C)[NH3+] | 72.7 ± 0.6 |

| isomer | energy |
|---|---|
| CCC1(Br)CCCC1 | 0.0 |
| C[C@@H]1[C@@H](C)CC[C@@H]1Br | 2.3 ± 0.6 |
| C=CCCC(Br)CC | 17.5 ± 0.6 |
| CCC(Br)CC1CC1 | 23.5 ± 0.6 |

| isomer | energy |
|---|---|
| CO/C(C)=C(\C)CP | 0.0 |
| COCC/C(C)=C\P | 2.1 ± 0.6 |
| C=CC(C)(CP)OC | 3.3 ± 0.6 |
| COC/C=C(\C)CP | 4.3 ± 0.6 |
| CO[C@@H]1C[C@@]1(C)CP | 9.7 ± 0.6 |

| isomer | energy |
|---|---|
| N#CC1=C(O)CCC=C1 | 0.0 |
| N#CC1=C(O)C=CCC1 | 0.4 ± 0.6 |
| N#CC1=CCCC=C1O | 6.5 ± 0.6 |
| N#CC1=C(O)[C@@H]2C[C@@H]2C1 | 12.2 ± 0.6 |
| N#C/C=C/CCC=C=O | 23.3 ± 0.6 |
| N=C=C1C=CCC=C1O | 26.4 ± 0.6 |
| N=C=C=CCCC=C=O | 61.0 ± 0.6 |

| isomer | energy |
|---|---|
| CC[C@@]1(Cl)CSC[C@@H]1C | 0.0 |
| CC[C@@]1(CCl)SC[C@@H]1C | 15.4 ± 0.6 |
| CC/C(=C/Cl)C(C)CS | 22.1 ± 0.6 |

| isomer | energy |
|---|---|
| NC1=CC2=NSCC2O1 | 0.0 |
| C=C1OC(N)=C/C1=[NH+]\[S-] | 12.9 ± 2.1 |
| Cc1oc(N)cc1N=S | 17.1 ± 2.1 |
| CC(=O)/C(C=C=N)=N/S | 21.9 ± 2.1 |
| CC1OC(=N)C=C1N=S | 24.7 ± 2.1 |
| C=C1OC(N)C=C1N=S | 38.1 ± 2.1 |
| C/C(O)=C(/C=C=N)N=S | 42.3 ± 2.1 |

| isomer | energy |
|---|---|
| CCC1COP1 | 0.0 |
| CC/C=C/OP | 4.5 ± 0.4 |
| CCC(=P)CO | 9.8 ± 0.4 |

| isomer | energy |
|---|---|
| C=C/C=C(/CC)C(C)CC | 0.0 |
| C/C=C\C1(C(C)CC)CC1 | 8.4 ± 0.4 |
| CC=C=C(CC)C(C)CC | 11.3 ± 0.4 |

| isomer | energy |
|---|---|
| FC(F)(F)CC=C=CBr | 0.0 |
| C#CC(Br)CC(F)(F)F | 2.5 ± 0.6 |
| F/C=C1/C(Br)CC1(F)F | 5.8 ± 0.6 |
| C#CC(Br)C(F)(F)CF | 17.5 ± 0.6 |